Ring closure (ring of 4), calculated (gas phase, electronic energies)

barrier in kJ/mol
- CC(C=O)=C(O)O → CC1=COC1(O)O: 207 ± 1
- CC/C=N/C=N/CC(C)N → CC[C@H]1N=CN1C[C@@H](C)N: 145 ± 3
- CC1(N=O)NN=C1Cl → C[C@]12[N-]O[C@@]1(Cl)N=[NH+]2: 135 ± 2
- C=C(C)N=C=C(N)SC → CS/C(N)=C1\CC(C)=N1: 144 ± 3
- C/C=N/N=C(\C)Br → C[C@H]1N=N[C@]1(C)Br: 194 ± 2
- C=C=CC(=O)CN → C=C1C=C(CN)O1: 181 ± 2